Computed reactions, easiest found (gas phase, electronic energies; reactants and products apart; closed-shell steps only)

reaction, barrier, reaction energy (kcal/mol)
CC[C@@H](C)[C@@H](C)P(C)O>>CCC(C)CC.CP=O  73.2 ± 0.6  +20.3 ± 0.6
CSN1C(=O)C(C)=C1C>>CS/N=C(\C)C(C)=C=O  10.9 ± 0.6  -6.5 ± 0.6
CSN1C(=O)C(C)=C1C>>C=S.CC1=NC(=O)C1C  40.4 ± 0.6  +15.7 ± 0.6
CSN1C(=O)C(C)=C1C>>CC#CC.CSN=C=O  48.2 ± 0.7  +18.7 ± 0.6
C#CCO.O>>C=C(O)CO  50.6 ± 0.2  -33.0 ± 0.2
C#CCO.O>>O/C=C/CO  53.6 ± 0.2  -29.8 ± 0.2
C=C/N=N\C(=S)C(=N)N>>[NH2+]=C1NCC=NN=C1[S-]  23.1 ± 0.6  -12.6 ± 0.6
C=C/N=N\C(=S)C(=N)N>>N=C(N)C12CC=NN1S2  27.8 ± 0.6  -15.4 ± 0.7
C=C/N=N\C(=S)C(=N)N>>N=C(N)C/C=N\N=C=S  46.3 ± 0.6  -25.3 ± 0.6
C=C/N=N\C(=S)C(=N)N>>NC1=C2N=NC(CN1)S2  47.4 ± 0.7  +9.4 ± 0.7
C=C/N=N\C(=S)C(=N)N>>C=CNN=C=S.N=C=N  52.1 ± 0.7  +6.5 ± 0.6
C=C/N=N\C(=S)C(=N)N>>C=CC(=S)C(=N)N.N#N  53.4 ± 0.6  -62.1 ± 0.6
Br.OCC1CCC1>>BrCC1CCC1.O  43.0 ± 0.5  -10.4 ± 0.5
C=CN(C)C.OCC1CC1>>CC(OCC1CC1)N(C)C  36.8 ± 0.7  -16.8 ± 0.7
C=CN(C)C.OCC1CC1>>CN(C)CCOCC1CC1  65.8 ± 0.7  -8.8 ± 0.7
C=CN(C)C.OCC1CC1>>CC(N(C)C)C1(CO)CC1  78.7 ± 0.7  -19.9 ± 0.7
C=CN(C)C.OCC1CC1>>CN(C)CCC1(CO)CC1  99.0 ± 0.8  -18.5 ± 0.7